[1,3] hydrogen shift, calculated (electronic energies, gas phase; closed-shell steps only; ±0.6 kcal/mol)

reaction energy in kcal/mol
C/N=C(/N)C(C)CN → CNC(=N)C(C)CN: -4.0
CS(=O)C[Si](C)(C)Cl → C[S+](O)[CH-][Si](C)(C)Cl: 21.3
NCC(=S)C(=O)Cl → N/C=C(/S)C(=O)Cl: -15.4
CCC1N=C(OC)NCC1=S → CCC1N=C(OC)NC=C1S: -4.0
C=C1OCC(=S)C1SC → C=C1OC=C(S)C1SC: -1.7
C/C=C(\N)C(F)=C(CC)CC → CCC(=N)C(F)=C(CC)CC: -2.3
CCC(=N)OC(C)=O → C/C=C(/N)OC(C)=O: 6.8
C=CC(=O)SC#CC(F)Cl → C=C=C(O)SC#CC(F)Cl: 32.8
C/C(CCS)=C(\N)CO → C/C(CCS)=C(\[NH3+])[CH-]O: 63.8
CCC(C)(C)CC(=N)CF → CCC(C)(C)/C=C(/N)CF: 5.8